Calculated barriers (gas phase, no zero-point energy; machine-learned potential)

Reactions of CC1(Cl)C=CCCC1=O
* CC1=CC=CCC1=O.Cl, Ea = 35.7 ± 0.6 kcal/mol  (loss of hydrogen chloride)
* CC1(Cl)C=CCC=C1O, Ea = 70.5 ± 0.6 kcal/mol  ([1,3] hydrogen shift)
* C.O=C1CC=CC=C1Cl, Ea = 73.0 ± 0.6 kcal/mol  (loss of methane)
* C[C@]1(Cl)[C@H]2C=CC[C@]21O, Ea = 77.2 ± 0.7 kcal/mol
* C=C[C@H]1OC(=C)[C@@]1(C)Cl, Ea = 78.3 ± 0.6 kcal/mol  ([3,3] sigmatropic shift)
* C[C@]1(Cl)[C@@H]2C=CC[C@@]21O, Ea = 80.3 ± 0.7 kcal/mol
* C=C/C=C\C(C)(Cl)C=O, Ea = 81.3 ± 0.7 kcal/mol
Reactions of CN(O)/C(CO)=C(\O)Cl
* C/N=C(\CO)C(=O)Cl.O, Ea = 20.5 ± 0.7 kcal/mol  (loss of water)
* C/N=C(/CO)C(=O)Cl.O, Ea = 22.8 ± 0.7 kcal/mol  (loss of water)
* C/N=C(\CO)C(O)(O)Cl, Ea = 42.0 ± 2.1 kcal/mol  ([1,3] shift of a group)
* CN(O)C(=C=O)CO.Cl, Ea = 54.1 ± 0.6 kcal/mol  (loss of hydrogen chloride)
* C=C(C(=O)Cl)N(C)O.O, Ea = 68.6 ± 0.6 kcal/mol  (loss of water)